[R]COC(=O)C=C: calculated barriers for 16 substituents R (gas phase, electronic energies; products apart; closed-shell steps only; lowest routes found; from a machine-learned potential)

R = methylsulfonyl: C=CC(=O)OCS(C)(=O)=O → C=C=C=O.CS(=O)(=O)CO

barrier, reaction energy (kcal/mol)
R = methylthio, 83.2 ± 0.6, +54.3 ± 0.6
R = 2-furyl, 84.4 ± 0.4, +56.8 ± 0.4
R = allyl, 85.1 ± 0.4, +56.6 ± 0.4
R = methylsulfonyl, 84.1 ± 0.7, +52.6 ± 0.7
R = trifluoromethoxy, 78.1 ± 0.8, +52.3 ± 0.8
R = cyclobutyl, 84.4 ± 0.4, +57.9 ± 0.4
R = methoxy, 86.5 ± 0.3, +53.6 ± 0.3
R = H, 84.8 ± 0.2, +58.2 ± 0.3
R = methoxymethyl, 83.7 ± 0.4, +55.1 ± 0.4
R = dimethylphosphino, 84.5 ± 0.6, +56.6 ± 0.6
R = propynyl, 83.9 ± 0.4, +56.4 ± 0.4
R = cyanomethyl, 84.4 ± 0.7, +55.9 ± 0.6
R = trimethylsilyl, 84.4 ± 0.7, +58.7 ± 0.7
R = fluoromethyl, 84.4 ± 0.6, +55.8 ± 0.6
R = carboxymethyl, 84.8 ± 0.4, +54.9 ± 0.4
R = chloromethyl, 85.0 ± 0.6, +55.5 ± 0.6